Calculated reactions, lowest barriers found (gas phase, no zero-point energy; products apart; from a machine-learned potential)

**C/C(P)=C/C(C)F**

| product | barrier (kJ/mol) | reaction energy (kJ/mol) |
|---|---|---|
| C/C=C/C(C)=P.F | 192 ± 2 | 28 ± 2 |
| C[C@H](F)[C@@H]1P[C@H]1C | 205 ± 9 | -24 ± 2 |
| C=C/C=C(/C)P.F | 229 ± 2 | 48 ± 2 |
| CC(=P)/C=C(\C)F.[H][H] | 231 ± 2 | 128 ± 2 |
| C=C(P)/C=C/C.F | 282 ± 2 | 45 ± 2 |
| CC=C=C(C)P.F | 299 ± 2 | 96 ± 2 |
| C.CC(=P)/C=C/F | 301 ± 2 | 73 ± 2 |
| C.CC(F)C=C=P | 413 ± 9 | 113 ± 2 |